[R]C=CC with hydroxylamine (addition): calculated barriers against R (electronic energies, gas phase; relative to separate molecules; closed-shell steps only; lowest routes found)

R = dimethylamino: C/C=C/N(C)C.NO → CC(CN(C)C)ON

R,barrier / kcal/mol,reaction energy / kcal/mol
dihydroxyboryl,44.7 ± 0.6,-21.4 ± 0.6
H,47.3 ± 0.3,-19.9 ± 0.4
acetyl,47.9 ± 0.6,-16.0 ± 0.6
chloromethyl,50.8 ± 0.5,-19.0 ± 0.5
4-chlorophenyl,51.1 ± 0.8,-15.8 ± 0.8
dimethylamino,60.4 ± 0.6,-12.9 ± 0.6